Calculated reactions (gas phase, no zero-point energy; closed-shell steps only)

reaction, barrier (eV)
CC[C@H](C)C[Si@H](C)Cl >> C[C@H]1CC[Si@@](C)(Cl)C1.[H][H]  3.41 ± 0.02
CC[C@H](C)C[Si@H](C)Cl >> C=C(C)CC.C[SiH2]Cl  3.44 ± 0.03
CC[C@H](C)C[Si@H](C)Cl >> C.CCC(C)/C=[SiH]/Cl  4.13 ± 0.03
CC[C@H](C)C[Si@H](C)Cl >> C/C=C/[SiH](C)Cl.CC  4.59 ± 0.02
CC[C@H](C)C[Si@H](C)Cl >> C=CCC.C[SiH](C)Cl  4.69 ± 0.03
CN(C(O)O)C1CN1 >> CN(C=O)C1CN1.O  1.53 ± 0.03
CN(C(O)O)C1CN1 >> CNC1CN1.O=CO  1.55 ± 0.02
CN(C(O)O)C1CN1 >> CC(=N)N(C)C(O)O  2.77 ± 0.09
CN(C(O)O)C1CN1 >> C/N=C/N(C)C(O)O  2.81 ± 0.02
CN(C(O)O)C1CN1 >> C[NH+](C(O)O)C1[CH-]N1  2.87 ± 0.03
CC(C)(O)C(F)NN >> CC(C)(O)/C=N\N.F  1.91 ± 0.02
CC(C)(O)C(F)NN >> C=C(C)C(F)NN.O  3.26 ± 0.02
CC(C)(O)C(F)NN >> C.CC(=O)C(F)NN  4.06 ± 0.03
CCC1=C(CCl)CO1 >> C=C(CCl)C(=O)CC  1.22 ± 0.02
CCC1=C(CCl)CO1 >> C=C1CO/C1=C\C.Cl  1.47 ± 0.02
CCC1=C(CCl)CO1 >> C=O.CCC#CCCl  3.39 ± 0.03
CCC1=C(CCl)CO1 >> CC=C=C(CO)CCl  3.51 ± 0.03